Substitution at oxygen, calculated (gas phase, electronic energies; relative to the pair in contact; closed-shell steps only; machine-learned potential)

barrier in kJ/mol
- C#C/C=C/[N+](=O)[O-].O=[N+]=O → C#C/C=C/N([O-])[O+]=O.N#[O+]: 29 ± 9
- O=[N+]([O-])/C=C/C1CO1.[CH2-]C#N → N#CC[O-].O=N/C=C/C1CO1: 60 ± 3
- C=CC/C=C/[N+](=O)[O-].[CH2-]C#N → C=CC/C=C/N=O.N#CC[O-]: 78 ± 3
- CO/C=C/[N+](=O)[O-].O=[N+]=O → C/[O+]=C\C([O-])[N+](=O)[O-].N#[O+]: 117 ± 3
- C[Si](C)(C)/C=C/[N+](=O)[O-].O=[N+]=O → C[Si](C)(C)/C=C/N([O-])[O+]=O.N#[O+]: 151 ± 4
- COC/C=C\[N+](=O)[O-].O=[N+]=O → COC/C=C\N([O-])[O+]=O.N#[O+]: 164 ± 3
- N#CC/C=C/[N+](=O)[O-].O=[N+]=O → N#CC/C=C/N([O-])[O+]=O.N#[O+]: 175 ± 3
- O=[N+]([O-])/C=C\C(F)(F)F.O=[N+]=O → N#[O+].O=[O+]N([O-])/C=C\C(F)(F)F: 185 ± 4
- O=[N+]([O-])/C=C/OC(F)(F)F.[Br-] → O=N/C=C/OC(F)(F)F.[O-]Br: 249 ± 3
- C=[N+]([O-])[O-].COP(=O)(OC)OC → COC[N+](=O)[O-].COP([O-])OC: 312 ± 9